Calculated reactions (gas phase, no zero-point energy; relative to separate molecules; from a machine-learned potential)

reactant: N=C1CC1=N.O=c1[nH]c(P)cs1
product: C=C(N)C#N.Oc1nc(P)cs1
barrier: 9.5 ± 0.8 kcal/mol

* * *

reactant: C=C(C)[CH+]/C=C\CCOC
product: COCCC1C=C[C+](C)C1
barrier: 44.5 ± 0.4 kcal/mol